Addition, calculated (gas phase, electronic energies; relative to separate molecules; closed-shell steps only; ±0.6 kcal/mol)

barrier in kcal/mol
- C/C=C/O.c1c[nH]cn1 → C[C@@H](C=O)[C@H]1CN=CN1: 37.1
- C=C(C)[Si](C)(C)C.F → CC(C)(F)[Si](C)(C)C: 39.6
- C=C/C=C/c1cccs1.O=CO → C=CC(Cc1cccs1)OC=O: 40.4
- C/C(=C\S)CS.SC[Si]1(Cl)CO1 → C[C@@H](CS)[C@@H](S)SC[Si@@]1(Cl)CO1: 41.8
- C=C/C=C/Br.O=CO → C=CCC(Br)OC=O: 42.0
- C=C/C=C/CCO.CC(=O)O → O=C(O)CCC/C=C/CCO: 83.0